Isomers, calculated energies in kJ/mol (gas phase, electronic energies; best shapes found; ±2 kJ/mol)

C[C@]12O[C@H]1C/C2=N\O < CC1=C(N=O)CC1O < C=C1OC1C/C=N/O < C=C1[C@@H](O)C[C@@H]1N=O < C[C@]12O[C@H]1C[C@@H]2N=O
0, 6, 14, 22, 62